Calculated reaction energies (electronic energies, gas phase; products apart)

N#C/C(Br)=[N:1]/[S:2][CH2:3][NH2:4] → N#C/C(Br)=[NH+:1]/[S-:2].[CH2:3]=[NH:4] (fragmentation): broken S2-C3, N4-H5; formed N1-H5; ΔE = +37.4 ± 0.6 kcal/mol

N#C/[C:1](Br)=N/[S:2][CH2:3][NH2:4] → N#C[CH:1](Br)N=[S:2].[CH2:3]=[NH:4] (fragmentation): broken S2-C3, N4-H5; formed C1-H5; ΔE = +51.7 ± 2.1 kcal/mol

N#C/C(Br)=[N:1]/[S:2][CH2:3]N → N#CC(Br)=[NH:1].N[CH:3]=[S:2] (fragmentation): broken N1-S2, C3-H4; formed N1-H4; ΔE = +5.0 ± 0.6 kcal/mol

N[C:1]1(N=[O:2])C=[N:3]1 → N[c:1]1c[n:3][o:2]n1 ([1,3] shift of a group): broken C1-N3; formed O2-N3; ΔE = -45.6 ± 0.5 kcal/mol

N[C:1]1(N=[O:2])N=[CH:3]1 → N[c:1]1n[o:2][cH:3]n1 ([1,3] shift of a group): broken C1-C3; formed O2-C3; ΔE = -75.5 ± 0.5 kcal/mol